Calculated barriers for different R in [R]C=CN=[N+]=[N-] (loss of nitrogen) (gas phase, electronic energies; products apart; lowest routes found)

R = phenoxy: [N-]=[N+]=N/C=C/Oc1ccccc1 → C1=NC1Oc1ccccc1.N#N

R,barrier / kcal/mol,reaction energy / kcal/mol
hydroxymethyl,33 ± 2,-27 ± 1
H,34 ± 2,-24 ± 1
carboxymethyl,33 ± 1,-27 ± 1
carboxy,33 ± 2,-24 ± 1
isopropyl,32 ± 1,-26 ± 1
acetyl,31 ± 2,-25 ± 1
methyl,32 ± 2,-26 ± 1
methylsulfinyl,31 ± 2,-26 ± 1
ethyl,32 ± 2,-26 ± 1
4-chlorophenyl,30 ± 2,-25 ± 1
2-hydroxyethyl,32 ± 1,-26 ± 1
phenoxy,29 ± 1,-31 ± 1
aminomethyl,33 ± 2,-27 ± 1
fluoro,30 ± 1,-34 ± 1
4-aminophenyl,30 ± 2,-25 ± 1
4-cyanophenyl,30 ± 2,-25 ± 1
propynyl,31 ± 2,-23 ± 1
4-methylphenyl,30 ± 2,-25 ± 1
4-fluorophenyl,30 ± 2,-25 ± 1
4-pyridyl,31 ± 2,-25 ± 1
2-furyl,30 ± 2,-22 ± 1
carbamoyl,32 ± 2,-25 ± 1
methylsulfonyl,32 ± 2,-26 ± 1
tert-butyl,33 ± 1,-26 ± 1
bromo,31 ± 1,-28 ± 1
hydroxy,28 ± 1,-30 ± 1
ethynyl,31 ± 2,-23 ± 1
4-methoxyphenyl,30 ± 2,-25 ± 1
cyanomethyl,33 ± 1,-26 ± 1
2-oxopropyl,33 ± 1,-26 ± 1
2-thienyl,30 ± 2,-24 ± 1
chloro,31 ± 1,-29 ± 1
4-(trifluoromethyl)phenyl,30 ± 2,-25 ± 1
difluoromethyl,33 ± 2,-26 ± 1
phenyl,30 ± 2,-25 ± 1
trifluoromethyl,33 ± 2,-26 ± 1
methoxycarbonyl,32 ± 2,-24 ± 1
trifluoromethoxy,30 ± 1,-32 ± 1
methylthio,30 ± 2,-26 ± 1
acetamido,29 ± 1,-28 ± 1
chloromethyl,33 ± 2,-26 ± 1
nitro,32 ± 1,-28 ± 1
dimethylamino,27 ± 1,-26 ± 1
4-nitrophenyl,30 ± 2,-25 ± 1
vinyl,31 ± 2,-23 ± 1
propargyl,33 ± 2,-26 ± 1